Easiest reactions found, calculated (electronic energies, gas phase; products apart)

Reactions of C[C@H]1CO[C@@H]1ON=C=S

| product | barrier (kJ/mol) | reaction energy (kJ/mol) | kind |
|---|---|---|---|
| CC1COC1=O.N#CS | 102 ± 3 | -210 ± 3 |  |
| C[C@H]1CO[C@@H]1OSC#N | 121 ± 9 | -112 ± 3 | [1,3] shift of a group |
| C=CC.O=CON=C=S | 240 ± 3 | -6 ± 3 | retro-[2+2] cycloaddition |
| CC1=COC1.O=NC=S | 282 ± 9 | 207 ± 9 |  |